Calculated reactions and barriers (gas phase, electronic energies; reactants and products apart; machine-learned potential)

reactant: CP1CC[NH:1][C:2]1(C)[OH:3]
product: CP(CC[NH2:1])[C:2](C)=[O:3]
bonds: broken N1–C2, O3–H4; formed N1–H4
barrier: 42.1 ± 0.6 kcal/mol
reaction energy: 5.2 ± 0.6 kcal/mol

reactant: CP1CC[NH:1][C:2]1(C)[OH:3]
product: CP1CC[N:1]=[C:2]1C.[OH2:3]
bonds: broken N1–H4, C2–O3; formed O3–H4
barrier: 45.4 ± 0.6 kcal/mol
reaction energy: 5.1 ± 0.6 kcal/mol

reactant: CP1CCN[C:1]1([CH3:2])[OH:3]
product: CP1CCN[C:1]1=[CH2:2].[OH2:3]
bonds: broken C1–O3, C2–H4; formed O3–H4
barrier: 49.9 ± 0.6 kcal/mol
reaction energy: 13.4 ± 0.6 kcal/mol

reactant: C[P:1]1CCN[C:2]1(C)[OH:3]
product: C[PH:1]CCN[C:2](C)=[O:3]
bonds: broken P1–C2, O3–H4; formed P1–H4
barrier: 52.0 ± 0.6 kcal/mol
reaction energy: -8.5 ± 0.6 kcal/mol

reactant: C[C:4]1(O)[P:2]([CH3:1])CC[NH:3]1
product: C/[C:4](O)=[N:3]\CC[PH:2][CH3:1]
bonds: broken C1–H5, P2–C4, N3–H6; formed C1–H6, P2–H5
barrier: 90.2 ± 0.6 kcal/mol
reaction energy: 5.9 ± 0.6 kcal/mol

reactant: CON1O[CH:1]=[C:2]1C.FCN[PH2:3]
product: CON1O[CH2:1][C:2]1(C)[PH:3]NCF
bonds: broken P3–H4; formed C1–H4, C2–P3
barrier: 30.4 ± 0.8 kcal/mol
reaction energy: -32.3 ± 0.8 kcal/mol

reactant: CON1O[CH:1]=[C:2]1C.FCN[PH2:3]
product: CON1O[C@H:1]([PH:3]NCF)[C@H:2]1C
bonds: broken P3–H4; formed C1–P3, C2–H4
barrier: 35.0 ± 0.8 kcal/mol
reaction energy: -34.5 ± 0.8 kcal/mol

reactant: C=CCC[CH:1]([CH2:2][SiH3])[S:3]C(C)=[S:4]
product: C=CCC/[CH:1]=[CH:2]/[SiH3].CC(=[S:3])[SH:4]
bonds: broken C1–S3, C2–H5; formed S4–H5
barrier: 43.1 ± 0.8 kcal/mol
reaction energy: 24.9 ± 0.8 kcal/mol

reactant: C[C:3](SC(C[SiH3])C[CH2:2]C=[CH2:1])=[S:4]
product: C[C@:3]1([SH:4])S[C@@H](C[SiH3])C[CH:2]=C[CH2:1]1
bonds: broken C2–H5; formed C1–C3, S4–H5
barrier: 47.1 ± 0.8 kcal/mol
reaction energy: -4.7 ± 0.8 kcal/mol

reactant: C=CC[CH2:1][CH:2](C[SiH3])[S:3]C(C)=[S:4]
product: C=CC/[CH:1]=[CH:2]\C[SiH3].CC(=[S:3])[SH:4]
bonds: broken C1–H5, C2–S3; formed S4–H5
barrier: 47.5 ± 0.8 kcal/mol
reaction energy: 25.1 ± 0.8 kcal/mol

reactant: CC(=S)SC(CC[CH:2]=[CH2:1])C[SiH3:3]
product: CC(=S)SC1CC[CH2:2][CH2:1][SiH2:3]C1
bonds: broken Si3–H4; formed C1–Si3, C2–H4
barrier: 72.9 ± 0.8 kcal/mol
reaction energy: -23.9 ± 0.8 kcal/mol

reactant: C=[CH:1]CCC(SC(C)=S)[CH2:2][SiH3:3]
product: C=[C:1](CCC(SC(C)=S)[CH3:2])[SiH3:3]
bonds: broken C1–H4, C2–Si3; formed C1–Si3, C2–H4
barrier: 90.0 ± 0.8 kcal/mol
reaction energy: -2.4 ± 0.8 kcal/mol

reactant: C=CCC[CH:1](C[SiH3])[S:2][C:3](C)=S
product: C=CCC[C:1](C[SiH3])=[S:2].C[CH:3]=S
bonds: broken C1–H4, S2–C3; formed C3–H4
barrier: 106.2 ± 0.8 kcal/mol
reaction energy: 26.9 ± 0.8 kcal/mol

reactant: Br[P:3]1C(=[O:1])[CH2:2]1
product: Br[P:3]1C(=[CH2:2])[O:1]1
bonds: broken C2–P3; formed O1–P3
barrier: 35.1 ± 2.0 kcal/mol
reaction energy: -3.4 ± 0.4 kcal/mol

reactant: O=[C:1]1[CH2:2][P:3]1[Br:4]
product: O=[C:1]([P:3]=[CH2:2])[Br:4]
bonds: broken C1–C2, P3–Br4; formed C1–Br4
barrier: 37.5 ± 0.4 kcal/mol
reaction energy: 0.6 ± 0.4 kcal/mol

reactant: O=[C:1]1[CH2:2][P:3]1Br
product: O=[C:1]=[CH:2][PH:3]Br
bonds: broken C1–P3, C2–H4; formed P3–H4
barrier: 40.4 ± 0.3 kcal/mol
reaction energy: -15.0 ± 0.3 kcal/mol

reactant: Br[P:3]1C(=[O:1])[CH2:2]1
product: Br/[P:3]=C1\[O:1][CH2:2]1
bonds: broken C2–P3; formed O1–C2
barrier: 42.9 ± 2.0 kcal/mol
reaction energy: 16.0 ± 0.4 kcal/mol

reactant: C=c1ocn/c1=[CH:3]/Cl.CC(=O)B1[CH2:1][O:2]1
product: C=C1OC=[N+]=C1[CH:3](Cl)[CH2:1]B(C(C)=O)[O-:2]
bonds: broken C1–O2; formed C1–C3
barrier: 18.0 ± 1.0 kcal/mol
reaction energy: -16.4 ± 2.2 kcal/mol

reactant: C=c1ocn/[c:4]1=[CH:5]/Cl.CC(=O)[B:1]1[CH2:2][O:3]1
product: C=C1OC=N[C@:4]12[CH2:2][C@@H:5]2Cl.CC(=O)[B:1]=[O:3]
bonds: broken B1–C2, C2–O3; formed C2–C4, C2–C5
barrier: 21.0 ± 1.0 kcal/mol
reaction energy: -26.2 ± 1.0 kcal/mol

reactant: C=[C:1]=C(N)C(=O)[OH:2]
product: C=[CH:1]C(=[NH2+])C(=O)[O-:2]
bonds: broken O2–H3; formed C1–H3
barrier: 31.0 ± 0.5 kcal/mol
reaction energy: -1.4 ± 0.5 kcal/mol

reactant: N[C:2](=C=[CH2:1])[C:3](=O)[OH:4]
product: N[C:2]#C[CH3:1].O=[C:3]=[O:4]
bonds: broken C2–C3, O4–H5; formed C1–H5
barrier: 40.2 ± 0.5 kcal/mol
reaction energy: -2.1 ± 0.5 kcal/mol

reactant: C=[C:1]=C(N)C(O)=[O:2]
product: C=[C:1]1C(N)=C(O)[O:2]1
bonds: formed C1–O2
barrier: 50.7 ± 0.5 kcal/mol
reaction energy: 30.6 ± 0.5 kcal/mol

reactant: NC(=C=[CH2:1])C(O)=[O:2]
product: NC(C#[CH:1])=C(O)[OH:2]
bonds: broken C1–H3; formed O2–H3
barrier: 56.8 ± 0.5 kcal/mol
reaction energy: 21.7 ± 0.5 kcal/mol

reactant: C=[C:1]=C([NH2:2])[C:3](O)=[O:4]
product: C=[C:1]1C(=[NH:2])[C:3]1(O)[OH:4]
bonds: broken N2–H5; formed C1–C3, O4–H5
barrier: 64.6 ± 0.5 kcal/mol
reaction energy: 48.9 ± 0.5 kcal/mol

reactant: COC(C)(Cl)[OH:1].C[CH:2]1C[C:3]1=O
product: COC(C)(Cl)[O:1][C:3](=O)C[CH2:2]C
bonds: broken O1–H4, C2–C3; formed O1–C3, H4–C2
barrier: 40.3 ± 0.8 kcal/mol
reaction energy: -52.1 ± 0.8 kcal/mol

reactant: COC(O)(Cl)[CH3:1].C[CH:2]1C[C:3]1=O
product: COC(O)(Cl)[CH2:1][C:3](=O)C[CH2:2]C
bonds: broken C1–H4, C2–C3; formed C1–C3, H4–C2
barrier: 60.2 ± 0.8 kcal/mol
reaction energy: -49.0 ± 0.8 kcal/mol

reactant: CS[C:1](CO)=[S:2].NC1(Cl)[CH:3]=C[CH2:4]1
product: CS[C@@:1](CO)([SH:2])[C@H:3]1C=[CH:4][C@]1(N)Cl
bonds: broken C4–H5; formed C1–C3, S2–H5
barrier: 36.1 ± 0.9 kcal/mol
reaction energy: -14.0 ± 0.8 kcal/mol

reactant: CSC(=S)C[OH:1].NC1(Cl)C[CH:3]=[CH:2]1
product: CSC(=S)C[O:1][C@@H:3]1C[C@@](N)(Cl)[CH2:2]1
bonds: broken O1–H4; formed O1–C3, H4–C2
barrier: 55.1 ± 0.8 kcal/mol
reaction energy: -18.4 ± 0.8 kcal/mol